Computed activation energies (electronic energies, gas phase; relative to separate molecules; closed-shell steps only)

**C=CNCN[OH+][B-]12CC1NN2**
  C=CNC=N.CC1NNB1O   barrier 1.10 ± 0.04 eV

---

**N=C1NCCOC1Cl**
  NC1=C(Cl)OCCN1   barrier 2.87 ± 0.02 eV
  N#CC(Cl)OCCN   barrier 2.99 ± 0.02 eV
  C=COC(Cl)C(=N)N   barrier 3.14 ± 0.02 eV
  C=CNC(=N)C(O)Cl   barrier 3.70 ± 0.02 eV
  N#CNCCOCCl   barrier 4.62 ± 0.03 eV

---

**O=C1S[C@H]2OC=N[C@@H]12**
  O=C=S.c1cocn1   barrier 1.70 ± 0.02 eV
  O=C1OC=NC1C=S   barrier 2.16 ± 0.03 eV
  O=C=C/N=C\OC=S   barrier 2.18 ± 0.02 eV
  O=CN1C(=O)C1C=S   barrier 2.52 ± 0.02 eV
  O=C/N=C1\CSC1=O   barrier 2.98 ± 0.02 eV
  O=CC1N=COC1=S   barrier 4.82 ± 0.09 eV

---

**COC1=C(S[SiH3])OC(N)S1**
  CO/C([S-])=C(/OC=[NH2+])S[SiH3]   barrier 1.03 ± 0.03 eV

---

**C=C1CSSC1.C[C@H](S)[C@@H]1CS1**
  C[C@H](SC1(C)CSSC1)[C@@H]1CS1   barrier 1.89 ± 0.04 eV
  C[C@H](SCC1CSSC1)[C@@H]1CS1   barrier 2.19 ± 0.04 eV
  C[C@H](S)[C@H]1S[C@H]1CC1CSSC1   barrier 3.75 ± 0.04 eV

---

**CC/C=N/C1(C)CC1**
  CCC1CCC(C)=N1   barrier 2.03 ± 0.09 eV
  C/C=C/NC1(C)CC1   barrier 3.00 ± 0.02 eV
  C=C(CC)/N=C/CC   barrier 3.09 ± 0.09 eV
  C=C(C)C.CCC#N   barrier 3.23 ± 0.03 eV